Isomers by computed energy, kJ/mol (gas phase, no zero-point energy; best shapes found; ±1.5 kJ/mol)

CCC1CC(=O)OCO1  0
O=C1CCC(OCO)C1  36
C[C@H]1C(=O)C[C@@H]1OCO  119
CCC(C=C=O)OCO  123
C[C@H]1[C@H](C=O)[C@@H]1OCO  149